Isomers, calculated energies in kcal/mol (gas phase, electronic energies; best shapes found; machine-learned potential, ±0.6 kcal/mol)

NC1CNCOC1=O < C=NCOC(=O)CN < NC=C1OCNCO1 < C=NCO/C(O)=C/N
0.0, 14.6, 27.3, 38.6

CC/C(S)=C(/N)S[SiH2]C < C[SiH2][C@@H](C)[C@H](S)C(N)=S < C[SiH2]C(C)/C(S)=C(/N)S < CCC([S-])([SiH2]C)C(=[NH2+])S < C[SiH2]C(C)/C(S)=C(/[NH3+])[S-]
0.0, 5.6, 18.0, 27.4, 34.7

CCC(=O)OCC=N < CCC(=O)O/C=C/N < CCC(=O)C(N)C=O
0.0, 2.7, 3.9

C=C(C=N)C(C)CC(C)=O < CC(=O)CC(C)C1=C(N)C1 < C=C([C]N)C(C)CC(C)=O < C=C(C)OC1(N)C/C1=C\C
0.0, 31.8, 34.1, 39.8